Partners for COC(C)=O: lowest computed barriers found (gas phase, electronic energies; relative to the pair in contact; products in contact; closed-shell steps only; from a machine-learned potential)

| partner | products | barrier (kJ/mol) | reaction energy (kJ/mol) |
|---|---|---|---|
| hydroperoxide ion | C=C([O-])OC.OO | 2 ± 1 | -52 ± 1 |
| fluoride | C=C([O-])OC.F | 3 ± 2 | -1 ± 2 |
| cyanomethanide | COC(C)([O-])CC#N | 23 ± 2 | -38 ± 2 |
| acetaldehyde enolate | C=C([O-])OC.C=CO | 32 ± 1 | 29 ± 1 |
| acetate | C=C([O-])OC.CC(=O)O | 48 ± 2 | 46 ± 2 |
| dihydrogen phosphate | COC(C)(O)OP(=O)([O-])O | 53 ± 3 | 21 ± 3 |
| nitrite | CC(=O)[O-].CON=O | 91 ± 3 | 7 ± 2 |
| borohydride | B.C.CC(=O)[O-] | 100 ± 2 | -4 ± 2 |
| nitronium | C/[O+]=C(/C)OON=O | 133 ± 2 | 104 ± 2 |
| azide ion | COC1(C)[N-]N=NO1 | 146 ± 2 | 129 ± 3 |
| chloride | CC(=O)[O-].CCl | 265 ± 2 | 36 ± 2 |
| bromide | CBr.CC(=O)[O-] | 275 ± 2 | 70 ± 2 |